N#Cc1ccc(F)cc1 with 13 partners: lowest calculated barriers found (gas phase, no zero-point energy; relative to separate molecules; closed-shell steps only; ±0.8 kcal/mol)

- dimethylborane → CB(C)N=Cc1ccc(F)cc1 (barrier 9.5 kcal/mol, reaction energy -38.7 kcal/mol)
- formonitrile oxide → Fc1ccc(-c2ncno2)cc1 (barrier 14.3 kcal/mol, reaction energy -55.5 kcal/mol)
- ozone → N#CC1=CC=C(F)[C@@H]2OOO[C@H]12 (barrier 15.2 kcal/mol, reaction energy -19.9 kcal/mol)
- formic acid → N=C(OC=O)c1ccc(F)cc1 (barrier 22.8 kcal/mol, reaction energy -1.8 kcal/mol)
- phosphaethene → FC1=CC2CPN=C=C2C=C1 (barrier 34.6 kcal/mol, reaction energy +21.8 kcal/mol)
- isoprene → CC1=CC[C@@H]2C(C#N)=CC=C(F)[C@@H]2C1 (barrier 35.0 kcal/mol, reaction energy -12.6 kcal/mol)
- methyl vinyl ether → CO[C@@H]1C[C@H]2C=C(F)[C@@H]1C=C2C#N (barrier 38.6 kcal/mol, reaction energy +3.5 kcal/mol)
- borane → BC1C=C(C#N)CC=C1F (barrier 38.9 kcal/mol, reaction energy -0.9 kcal/mol)
- hydrogen fluoride → N=C(F)c1ccc(F)cc1 (barrier 46.4 kcal/mol, reaction energy -5.3 kcal/mol)
- methanethiol → CSC(=N)c1ccc(F)cc1 (barrier 49.0 kcal/mol, reaction energy -10.9 kcal/mol)
- methylamine → CNC(=N)c1ccc(F)cc1 (barrier 52.0 kcal/mol, reaction energy -15.4 kcal/mol)
- hydroxylamine → N=C(ON)c1ccc(F)cc1 (barrier 52.1 kcal/mol, reaction energy -11.2 kcal/mol)
- ammonia → N=C(N)c1ccc(F)cc1 (barrier 54.7 kcal/mol, reaction energy -10.3 kcal/mol)